Easiest reactions found, calculated (gas phase, electronic energies; relative to separate molecules; ±0.8 kcal/mol)

reaction, barrier, reaction energy (kcal/mol)
C/C=C\N1CO1.C=CCC(=C)O >> C=C/C=C(\O)CC(CC)N1CO1  35.0  -29.5
C/C=C\N1CO1.C=CCC(=C)O >> C=CC(CCCC(=C)O)N1CO1  36.3  -23.8